Calculated reactions (gas phase, no zero-point energy; closed-shell steps only; from a machine-learned potential, ±0.6 kcal/mol)

reaction, barrier (kcal/mol)
CC#C[C@H](CC)[C@H](C)F -> C=CF.CC=C=CCC | 65.5